Lowest calculated barriers found (gas phase, electronic energies; products apart; ±1.5 kJ/mol)

Start: NC[N+](=O)[O-]

| product | reaction energy (kJ/mol) | barrier (kJ/mol) |
|---|---|---|
| C=N.O=NO | 88 | 147 |
| NCON=O | 5 | 190 |
| N/C=[N+](\[O-])O | 48 | 279 |
| [NH2+]=CN([O-])O | 48 | 279 |